Computed reactions, easiest found (electronic energies, gas phase; reactants and products apart; closed-shell steps only)

CN(S)C(O)(CO)N=N
- C=O.CN(S)/C(O)=N\N: reaction energy 45 ± 3 kJ/mol   barrier 171 ± 3 kJ/mol  (loss of formaldehyde)
- CNS.N=NC(=O)CO: reaction energy 58 ± 3 kJ/mol   barrier 194 ± 3 kJ/mol

C=C(N)CSCC
- C=C.CC1(N)CS1: reaction energy 103 ± 2 kJ/mol   barrier 277 ± 2 kJ/mol  (loss of ethylene)
- CCSCC(C)=N: reaction energy -12 ± 2 kJ/mol   barrier 278 ± 2 kJ/mol  ([1,3] hydrogen shift)
- C=C([NH3+])[CH-]SCC: reaction energy 213 ± 2 kJ/mol   barrier 303 ± 2 kJ/mol  ([1,3] hydrogen shift)

CNC1=CC(C)(C)C1
- C=C(C=C(C)C)NC: reaction energy -30 ± 2 kJ/mol   barrier 163 ± 2 kJ/mol  (ring opening)
- CN=C1CC(C)(C)C1: reaction energy -23 ± 2 kJ/mol   barrier 316 ± 2 kJ/mol  ([1,3] hydrogen shift)
- CN=C=CC(C)(C)C: reaction energy -2 ± 2 kJ/mol   barrier 383 ± 2 kJ/mol

CSC1=CCN1.N=CC(O)(F)P
- CSC1=CCN1[C@H](N)[C@](O)(F)P: reaction energy -78 ± 4 kJ/mol   barrier 176 ± 4 kJ/mol  (addition)

C1=C2CC2OCN1
- C=O.N=CC1=CC1: reaction energy 105 ± 2 kJ/mol   barrier 180 ± 2 kJ/mol  (retro-[4+2] cycloaddition)
- C=C1C=NCOC1: reaction energy -152 ± 2 kJ/mol   barrier 211 ± 9 kJ/mol

C=C=C(SC)/C(C=O)=N\O
- C=C/C(SC)=C(/C=O)N=O: reaction energy 18 ± 3 kJ/mol   barrier 94 ± 3 kJ/mol  ([1,5] hydrogen shift)
- C=S.CC#C/C(C=O)=N\O: reaction energy 92 ± 3 kJ/mol   barrier 184 ± 3 kJ/mol
- CC1=C(/C(C=O)=N\[O-])[S+]1C: reaction energy 107 ± 3 kJ/mol   barrier 206 ± 3 kJ/mol
- C=C=C(SC)/C(C=O)=[NH+]\[O-]: reaction energy 18 ± 3 kJ/mol   barrier 235 ± 3 kJ/mol  ([1,2] hydrogen shift)

C[BH2-]N(C#[NH+])CS(C)(=O)=O
- CBN(C=N)CS(C)(=O)=O: reaction energy -191 ± 3 kJ/mol   barrier 83 ± 3 kJ/mol  ([1,3] hydrogen shift)
- C=S1(=O)C[NH+]([BH2-]C)C(=N)O1: reaction energy 154 ± 3 kJ/mol   barrier 263 ± 3 kJ/mol
- C[BH-]1N(C#[NH+])CS1(C)(=O)O: reaction energy 148 ± 3 kJ/mol   barrier 384 ± 3 kJ/mol

FCC1(S)CC1
- F.S=C1CCC1: reaction energy 26 ± 2 kJ/mol   barrier 239 ± 2 kJ/mol  (loss of hydrogen fluoride)
- CCC(=S)CF: reaction energy -35 ± 2 kJ/mol   barrier 240 ± 2 kJ/mol
- C=CC(S)CF: reaction energy -14 ± 2 kJ/mol   barrier 279 ± 2 kJ/mol
- CC/C(S)=C/F: reaction energy -28 ± 2 kJ/mol   barrier 293 ± 9 kJ/mol
- C=C(S)CCF: reaction energy -25 ± 2 kJ/mol   barrier 305 ± 2 kJ/mol
- F.SC1=CCC1: reaction energy 51 ± 2 kJ/mol   barrier 305 ± 2 kJ/mol  (loss of hydrogen fluoride)
- FC=C1CC1.S: reaction energy 140 ± 2 kJ/mol   barrier 369 ± 9 kJ/mol  (loss of hydrogen sulfide)
- CF.S=C1CC1: reaction energy 147 ± 2 kJ/mol   barrier 410 ± 2 kJ/mol  (loss of fluoromethane)